Addition, calculated (gas phase, electronic energies; relative to separate molecules; closed-shell steps only; machine-learned potential)

(barrier, reaction energy; kJ/mol)
- C=CCC(Cl)Cl.O=CCC#CF → O=CC/C=C(\F)C/C=C/C(Cl)Cl: 124 ± 4, -241 ± 4
- C=NP(C)CO.PCC1N=NO1 → CP(CO)NCN1N=C(CP)O1: 126 ± 4, -90 ± 4
- CC(=N)N=S.CC(N)(Cl)ON → CC(=N)NSNOC(C)(N)Cl: 65 ± 9, -146 ± 9
- C=C=CCNF.N=C1CNN1S → C=C(CCNF)SN1NCC1=N: 153 ± 4, -166 ± 4
- BrC1=CNO1.CCC(=O)CS → CC[C@@H](CS)O[C@]1(Br)C=NO1: 170 ± 3, -89 ± 3
- CC(P)C1=COO1.NC(O)C=O → C/C(P)=C1/OO[C@@H]1[C@@H](O)[C@@H](N)O: 132 ± 4, -103 ± 4
- CS/C=C(/C)S.O=C1N=NC1O → CSCC(C)(S)N1N=C(O)C1=O: 133 ± 4, -121 ± 4
- C=C1CCC1=O.O=CSC1CC1 → O=C(CC1=C(O)CC1)SC1CC1: 193 ± 4, -91 ± 4
- COC1C=C1C.O=C1CSC1O → COC1=C(C)[C@@H]1[C@@]1(O)CS[C@@H]1O: 152 ± 4, -66 ± 4
- CCC#CCC.CCC(=S)CS → CC=C=C(CC)SC(CC)CS: 98 ± 4, -82 ± 4
- C#C/C(O)=N\O.C/C(BO)=C\N → C#C[C@@](O)(NO)[C@@H](N)C(=C)BO: 199 ± 4, -2 ± 4
- C=C1CCC1=S.F/C(S)=C\P → F/C(S)=C\PCC1=C(S)CC1: 95 ± 9, -94 ± 3
- C=CC/N=C\C.O/N=C\NO → C/C=N\CC(C)N(O)/C=N\O: 202 ± 3, -114 ± 3
- C/C(Cl)=C/CF.S=c1ncccs1 → C[C@@](Cl)(/C=C/F)S[C@@H]1N=CC=CS1: 142 ± 4, -22 ± 4
- C=CCC(Cl)Cl.O=CCC#CF → CC(CC(Cl)Cl)C(F)=C=CC=O: 106 ± 4, -189 ± 4